Calculated reactions (gas phase, no zero-point energy; reactants and products apart; closed-shell steps only)

reactant: CC(C)N1S[CH:4]=[CH:3]1.S=C1CP[CH:2]=[CH:1]1
product: CC(C)N1S[C@H:4]2[C@@H:2]3PCC(=S)[C@@H:1]3[C@@H:3]12
bonds: formed C1-C3, C2-C4
reaction energy: -74 ± 4 kJ/mol
barrier: 71 ± 4 kJ/mol

reactant: CC(C)N1S[CH:4]=[CH:3]1.S=C1CP[CH:2]=[CH:1]1
product: CC(C)N1S[C@H:4]2[C@H:2]3PCC(=S)[C@H:1]3[C@@H:3]12
bonds: formed C1-C3, C2-C4
reaction energy: -71 ± 4 kJ/mol
barrier: 101 ± 4 kJ/mol

reactant: C1=[CH:2]PCC1=[S:1].CC(C)N1SC=[CH:3]1
product: CC(C)N1SC=[C:3]1[S:1]C1=C[CH2:2]PC1
bonds: broken C3-H4; formed S1-C3, C2-H4
reaction energy: -86 ± 4 kJ/mol
barrier: 228 ± 4 kJ/mol

* * *

reactant: O=C(Br)C[C@@H]1C[S:3][C@@H:2]1[CH3:1]
product: O=C(Br)CC(C[SH:3])[CH:2]=[CH2:1]
bonds: broken C1-H4, C2-S3; formed S3-H4
reaction energy: 21 ± 3 kJ/mol
barrier: 238 ± 9 kJ/mol

* * *

reactant: CO[C:2](C/N=C\[OH:3])=[CH2:1]
product: CO[C:2]1([CH3:1])CN=C[O:3]1
bonds: broken O3-H4; formed C1-H4, C2-O3
reaction energy: -68 ± 2 kJ/mol
barrier: 148 ± 2 kJ/mol

reactant: CO[C:2](C/[N:3]=[CH:4]\O)=[CH2:1]
product: CO[C@:2]12C[N:3]1[C@@H:4](O)[CH2:1]2
bonds: formed C1-C4, C2-N3
reaction energy: 110 ± 2 kJ/mol
barrier: 266 ± 3 kJ/mol

reactant: O/C=N\CC(=[CH2:1])[O:2][CH3:3]
product: O/C=N\CC([CH2:1][CH3:3])=[O:2]
bonds: broken O2-C3; formed C1-C3
reaction energy: -93 ± 2 kJ/mol
barrier: 315 ± 9 kJ/mol

reactant: C[O:3][C:2](C/N=C\O)=[CH2:1]
product: C[OH:3].O/C=N\C[C:2]#[CH:1]
bonds: broken C1-H4, C2-O3; formed O3-H4
reaction energy: 157 ± 2 kJ/mol
barrier: 355 ± 2 kJ/mol

* * *

reactant: C1[SiH2]C([O:2][CH3:1])=[C:3]2CC12
product: C1[SiH2]C(=[O:2])[C@@:3]2([CH3:1])C[C@@H]12
bonds: broken C1-O2; formed C1-C3
reaction energy: -192 ± 2 kJ/mol
barrier: 235 ± 2 kJ/mol

reactant: CO[C:1]1=[C:2]2C[CH:3]2[CH2:4][SiH2:5]1
product: CO/[CH:1]=[C:2]1/C[CH:3]=[CH:4][SiH2:5]1
bonds: broken C1-Si5, C2-C3, C4-H6; formed C1-H6, C2-Si5
reaction energy: -145 ± 2 kJ/mol
barrier: 286 ± 3 kJ/mol

reactant: COC1=[C:1]2[CH2:2][CH:3]2C[SiH2]1
product: COC1=[CH:1][C:3](=[CH2:2])C[SiH2]1
bonds: broken C1-C2, C3-H4; formed C1-H4
reaction energy: -164 ± 2 kJ/mol
barrier: 293 ± 3 kJ/mol

* * *

reactant: C/[CH:2]=C/N=[S:3].O=C1C(Cl)C[NH:1]1
product: C[C@@H:2](/C=N\[SH:3])[N:1]1C[C@H](Cl)C1=O
bonds: broken N1-H4; formed N1-C2, H4-S3
reaction energy: -133 ± 9 kJ/mol
barrier: 60 ± 9 kJ/mol

reactant: C/C=C/[N:3]=[S:4].ClC1C[NH:2]C1=[O:1]
product: C/C=C/[NH:3][S:4][O:1]C1=[N:2]CC1Cl
bonds: broken N2-H5; formed O1-S4, H5-N3
reaction energy: -30 ± 9 kJ/mol
barrier: 66 ± 9 kJ/mol

reactant: C/[CH:3]=C/N=[S:4].ClC1CN[C:2]1=[O:1]
product: C[C@H:3]1C=N[S:4][O:1][C@:2]12NC[C@@H]2Cl
bonds: formed O1-S4, C2-C3
reaction energy: -81 ± 9 kJ/mol
barrier: 112 ± 9 kJ/mol

reactant: C/[CH:2]=C/N=[S:3].O=C1N[CH2:1]C1Cl
product: C[C@@H:2](/C=N\[SH:3])[C@@H:1]1NC(=O)[C@H]1Cl
bonds: broken C1-H4; formed C1-C2, H4-S3
reaction energy: -154 ± 9 kJ/mol
barrier: 142 ± 9 kJ/mol

reactant: C/[CH:2]=C/N=[S:3].O=C1NC[CH:1]1Cl
product: C[C@H:2](/C=N\[SH:3])[C@:1]1(Cl)CNC1=O
bonds: broken C1-H4; formed C1-C2, H4-S3
reaction energy: -157 ± 9 kJ/mol
barrier: 142 ± 9 kJ/mol

reactant: C/[CH:2]=C/N=[S:3].O=C1N[CH2:1]C1Cl
product: C[C@H:2](/C=N\[SH:3])[C@@H:1]1NC(=O)[C@H]1Cl
bonds: broken C1-H4; formed C1-C2, H4-S3
reaction energy: -151 ± 9 kJ/mol
barrier: 156 ± 9 kJ/mol

* * *

reactant: CCC(C)=[C:1]=C(C)[SH:2]
product: CC/C(C)=[CH:1]\C(C)=[S:2]
bonds: broken S2-H3; formed C1-H3
reaction energy: -60 ± 2 kJ/mol
barrier: 185 ± 2 kJ/mol

reactant: CC[C:1](C)=[C:2]=C(C)[SH:3]
product: CC[CH:1](C)[C:2]1=C(C)[S:3]1
bonds: broken S3-H4; formed C1-H4, C2-S3
reaction energy: 46 ± 2 kJ/mol
barrier: 232 ± 2 kJ/mol

reactant: CC(=C=[C:2](C)[SH:3])[CH2:1]C
product: C/C(C#[C:2]C)=[CH:1]\C.[SH2:3]
bonds: broken C1-H4, C2-S3; formed S3-H4
reaction energy: 79 ± 2 kJ/mol
barrier: 247 ± 2 kJ/mol

reactant: CCC(=C=[C:2](C)[SH:3])[CH3:1]
product: CCC(C#[C:2]C)=[CH2:1].[SH2:3]
bonds: broken C1-H4, C2-S3; formed S3-H4
reaction energy: 83 ± 2 kJ/mol
barrier: 252 ± 3 kJ/mol

reactant: CC(=C=[C:2](C)[CH2:1]C)[SH:3]
product: CC(C#[C:2]C)=[S:3].C[CH3:1]
bonds: broken C1-C2, S3-H4; formed C1-H4
reaction energy: 81 ± 2 kJ/mol
barrier: 335 ± 2 kJ/mol

* * *

reactant: O=[C:1]1[NH:2][S:3][CH:4]=[N:5][O:6]1
product: O=[C:1]=[O:6].[CH:4]#[N:5].[NH:2]=[S:3]
bonds: broken C1-N2, S3-C4, N5-O6
reaction energy: -32 ± 9 kJ/mol
barrier: 148 ± 2 kJ/mol

reactant: C1=NOC(=[O:1])[NH:2]S1
product: C1=NOC([OH:1])=[N:2]S1
bonds: broken N2-H3; formed O1-H3
reaction energy: 21 ± 2 kJ/mol
barrier: 185 ± 2 kJ/mol

reactant: O=[C:1]1[NH:2][S:3]C=N[O:4]1
product: C(N=[O:4])=[S:3].O=[C:1]=[NH:2]
bonds: broken C1-O4, N2-S3
reaction energy: 124 ± 9 kJ/mol
barrier: 216 ± 2 kJ/mol

reactant: O=[C:1]1[NH:2]SC=N[O:3]1
product: O=[C:1]=[N:2]S/C=N\[OH:3]
bonds: broken C1-O3, N2-H4; formed O3-H4
reaction energy: 10 ± 2 kJ/mol
barrier: 278 ± 2 kJ/mol

reactant: O=[C:1]1NS[CH:2]=N[O:3]1
product: O=[C:1]1NS[CH:2]1N=[O:3]
bonds: broken C1-O3; formed C1-C2
reaction energy: 124 ± 2 kJ/mol
barrier: 292 ± 2 kJ/mol

reactant: O=[C:1]1[NH:2]S[CH:3]=N[O:4]1
product: O=[C:1]=[N:2]S[CH2:3]N=[O:4]
bonds: broken C1-O4, N2-H5; formed C3-H5
reaction energy: 88 ± 2 kJ/mol
barrier: 312 ± 2 kJ/mol

* * *

reactant: NC#CC(=C=O)[N:1]1N=C[CH2:2]1
product: NC#CC(=C=O)/[N:1]=N/C=[CH2:2]
bonds: broken N1-C2
reaction energy: -71 ± 3 kJ/mol
barrier: 86 ± 3 kJ/mol

reactant: NC#CC(=[C:1]=O)[N:2]1CC=[N:3]1
product: NC#CC1=[N:2]CC=[N:3][C:1]1=O
bonds: broken N2-N3; formed C1-N3
reaction energy: -253 ± 3 kJ/mol
barrier: 96 ± 9 kJ/mol

reactant: O=[C:4]=C(N1CC=N1)[C:3]#[C:2][NH2:1]
product: O=[C:4]1C(N2CC=N2)=[C:3]1[CH:2]=[NH:1]
bonds: broken N1-H5; formed C2-H5, C3-C4
reaction energy: -33 ± 3 kJ/mol
barrier: 307 ± 3 kJ/mol

* * *

reactant: O=[C:2]([OH:1])[N:3](O)C1CCC1
product: O=[C:2]=[O:1].O[NH:3]C1CCC1
bonds: broken O1-H4, C2-N3; formed N3-H4
reaction energy: 1 ± 3 kJ/mol
barrier: 162 ± 3 kJ/mol

reactant: O[C:1](N(C1CCC1)[OH:3])=[O:2]
product: O[C:1]1([OH:2])N(C2CCC2)[O:3]1
bonds: broken O3-H4; formed C1-O3, O2-H4
reaction energy: 114 ± 3 kJ/mol
barrier: 236 ± 3 kJ/mol

reactant: O=C(O)[N:1]([CH:2]1CC[CH2:3]1)[OH:4]
product: O=C(O)/[N:1]=[CH:2]/CC[CH2:3][OH:4]
bonds: broken N1-O4, C2-C3; formed C3-O4
reaction energy: -148 ± 3 kJ/mol
barrier: 293 ± 9 kJ/mol

reactant: O=C(O)[N:1]([CH:2]1CCC1)[OH:3]
product: O=C(O)[N:1]=[C:2]1CCC1.[OH2:3]
bonds: broken N1-O3, C2-H4; formed O3-H4
reaction energy: -93 ± 3 kJ/mol
barrier: 297 ± 3 kJ/mol

* * *

reactant: CO[N:2](C(O)=[O:1])[CH2:3][OH:4]
product: CO[N:2]=C(O)[OH:1].[CH2:3]=[O:4]
bonds: broken N2-C3, O4-H5; formed O1-H5
reaction energy: 125 ± 2 kJ/mol
barrier: 143 ± 2 kJ/mol

reactant: CO[N:3](CO)[C:2](=O)[OH:1]
product: CO[NH:3]CO.O=[C:2]=[O:1]
bonds: broken O1-H4, C2-N3; formed N3-H4
reaction energy: -10 ± 2 kJ/mol
barrier: 167 ± 2 kJ/mol

reactant: OC[N:2](C(O)=[O:1])[O:3][CH3:4]
product: OC[N:2]=C(O)[OH:1].[O:3]=[CH2:4]
bonds: broken N2-O3, C4-H5; formed O1-H5
reaction energy: -37 ± 2 kJ/mol
barrier: 222 ± 2 kJ/mol

reactant: CON(C[OH:3])[C:1](O)=[O:2]
product: CON1C[O:3][C:1]1(O)[OH:2]
bonds: broken O3-H4; formed C1-O3, O2-H4
reaction energy: 117 ± 2 kJ/mol
barrier: 252 ± 2 kJ/mol

reactant: CO[N:1](C(=O)O)[CH2:2][OH:3]
product: CO[NH:1]C(=O)O.[CH2:2]=[O:3]
bonds: broken N1-C2, O3-H4; formed N1-H4
reaction energy: 85 ± 2 kJ/mol
barrier: 253 ± 2 kJ/mol

reactant: CO[N:2](C(O)=[O:1])[CH2:3]O
product: CO/[N:2]=C(\O)[O:1][CH2:3]O
bonds: broken N2-C3; formed O1-C3
reaction energy: 69 ± 2 kJ/mol
barrier: 278 ± 2 kJ/mol

* * *

reactant: C=N[BH:1]C.FC1CC[N:3]=[CH:2]1
product: C=N[B:1](C)[N:3]1CCC(F)[CH2:2]1
bonds: broken B1-H4; formed B1-N3, H4-C2
reaction energy: -198 ± 3 kJ/mol
barrier: 119 ± 3 kJ/mol

reactant: CB[N:2]=[CH2:1].FC1C[CH2:4]N=[CH:3]1
product: CB[NH:2][CH2:1][C@H:3]1N=[CH:4]C[C@@H]1F
bonds: broken C4-H5; formed C1-C3, N2-H5
reaction energy: -158 ± 3 kJ/mol
barrier: 136 ± 3 kJ/mol

* * *

reactant: CC(=[CH2:1])[CH2:2][O:3]C(CP)=[CH2:4]
product: CC([CH2:1][CH2:4]C(CP)=[O:3])=[CH2:2]
bonds: broken C2-O3; formed C1-C4
reaction energy: -83 ± 3 kJ/mol
barrier: 131 ± 3 kJ/mol

reactant: C=C(C)[CH2:1]OC(CP)=[CH2:2]
product: C=C(C)[CH-:1]/[O+]=C(/CP)[CH3:2]
bonds: broken C1-H3; formed C2-H3
reaction energy: 158 ± 3 kJ/mol
barrier: 234 ± 3 kJ/mol

reactant: C=C(C)C[O:1][C:2](CP)=[CH2:3]
product: C=C(C)C[OH:1].PC[C:2]#[CH:3]
bonds: broken O1-C2, C3-H4; formed O1-H4
reaction energy: 145 ± 3 kJ/mol
barrier: 347 ± 3 kJ/mol